Isomers, calculated energies in kJ/mol (gas phase, no zero-point energy; best shapes found; ±3 kJ/mol)

isomer,energy
C=CC1=C(C)C=NCC1,0
C/C=C1/CC=NC=C1C,4
C=C1C=NCC/C1=C/C,8
C=C1C=NCCC12CC2,39
C=C1[C@@H]2N=CC[C@]12CC,105

---

isomer,energy
CB(C)OCCC(C)=N,0
CBOC(CC)C(C)=N,38
C[BH-](C)[O+]1CC1C(C)=N,278